Calculated barriers for different R in [R]NC(=O)NOC ([1,3] hydrogen shift) (electronic energies, gas phase; closed-shell steps only; lowest routes found; from a machine-learned potential, ±0.6 kcal/mol)

R = dimethylamino: CONC(=O)NN(C)C → CO/N=C(/O)NN(C)C

| R | barrier (kcal/mol) | reaction energy (kcal/mol) |
|---|---|---|
| fluoro | 44.4 | 5.1 |
| dimethylamino | 45.5 | 8.5 |
| H | 45.9 | 9.2 |
| cyano | 47.2 | 7.3 |
| cyanomethyl | 47.4 | 10.6 |